Isomers, calculated energies in kcal/mol (electronic energies, gas phase; best shapes found)

O=C1OCC1c1ccc(F)cc1  0.0
O=C=C(CO)c1ccc(F)cc1  14.0 ± 0.8
OC1=C(c2ccc(F)cc2)CO1  26.8 ± 0.8
O=C1OCC1C1=CCC(F)=C=C1  74.5 ± 0.9

---

NC/C=C1/OCCC1=S  0.0
NCC#CC(=S)CCO  25.2 ± 0.6
NCC#C/C(S)=C/CO  29.1 ± 0.6
NCC#CC1CCOS1  31.5 ± 0.6
NCC1OCCC2=C1S2  42.2 ± 0.6
OCCC(S)=C=C1CN1  50.1 ± 0.6

---

CS[C@]1(C)OCSS[C@]1(S)Br  0.0
CSC(C)OCSSC(=S)Br  7.4 ± 0.8
C=C(SC)C(S)(Br)SSCO  8.1 ± 0.8
CSC(C)(OCSS)C(=S)Br  13.6 ± 0.8

---

O=C1C=CCCO1  0.0
C=CC1COC1=O  18.3 ± 0.3
C=CC(=C=O)CO  31.3 ± 0.3
C=CC1=C(O)OC1  45.7 ± 0.3